Computed reactions, easiest found (gas phase, electronic energies; reactants and products apart; closed-shell steps only)

From CC1=C=NSC(C)(N)N1
- CC(=N)C#N.CC(N)=S: activation energy 23 ± 9 kJ/mol; ΔE -162 ± 3 kJ/mol  (retro-[4+2] cycloaddition)
- CC(=C=N[S-])/[NH+]=C(/C)N: activation energy 51 ± 3 kJ/mol; ΔE -27 ± 3 kJ/mol  (ring opening)

---

From CPC1C=C1C.O=C(O)OCS
- CP[C@@H]1C[C@@]1(C)SCOC(=O)O: activation energy 149 ± 4 kJ/mol; ΔE -197 ± 4 kJ/mol  (addition)
- CP[C@@H]1C[C@@]1(C)OC(=O)OCS: activation energy 173 ± 4 kJ/mol; ΔE -157 ± 4 kJ/mol  (addition)
- C=C1[C@@H](PC)[C@@H]1C(O)(O)OCS: activation energy 181 ± 4 kJ/mol; ΔE -31 ± 4 kJ/mol  (addition)
- CC1=C[C@@H]1P(C)O[C@@H](O)OCS: activation energy 270 ± 4 kJ/mol; ΔE -25 ± 4 kJ/mol  (addition)

---

From CS/C(S)=C\C(C)C
- C[SH+]/C([S-])=C\C(C)C: activation energy 161 ± 2 kJ/mol; ΔE 146 ± 2 kJ/mol  ([1,3] hydrogen shift)
- CSC(=S)CC(C)C: activation energy 203 ± 2 kJ/mol; ΔE -52 ± 2 kJ/mol  ([1,3] hydrogen shift)
- C.CC(C)=CC(=S)S: activation energy 285 ± 2 kJ/mol; ΔE 34 ± 2 kJ/mol  (loss of methane)
- CC(C)C(C)C(=S)S: activation energy 326 ± 9 kJ/mol; ΔE -41 ± 2 kJ/mol  ([1,3] shift of a group)
- CS/C(=C\S)C(C)C: activation energy 474 ± 2 kJ/mol; ΔE -2 ± 2 kJ/mol

---

From CONCC(C)O
- CC(O)C=N.CO: activation energy 263 ± 2 kJ/mol; ΔE -84 ± 2 kJ/mol  (loss of methanol)
- C=CCNOC.O: activation energy 306 ± 2 kJ/mol; ΔE 77 ± 2 kJ/mol  (loss of water)
- C/C=C/NOC.O: activation energy 325 ± 2 kJ/mol; ΔE 62 ± 2 kJ/mol  (loss of water)
- CC=O.CNOC: activation energy 399 ± 2 kJ/mol; ΔE 74 ± 2 kJ/mol  (loss of acetaldehyde)

---

From CC/C(=C\Cl)CO
- CCC(C=O)CCl: activation energy 290 ± 2 kJ/mol; ΔE -43 ± 2 kJ/mol
- CCC1(CCl)CO1: activation energy 292 ± 2 kJ/mol; ΔE 35 ± 2 kJ/mol
- CC[C@@H]1[C@H](O)[C@H]1Cl: activation energy 317 ± 2 kJ/mol; ΔE 38 ± 2 kJ/mol
- C=O.CC/C=C\Cl: activation energy 371 ± 2 kJ/mol; ΔE 86 ± 2 kJ/mol  (loss of formaldehyde)
- CC/C(C=O)=C\Cl.[H][H]: activation energy 398 ± 2 kJ/mol; ΔE 87 ± 2 kJ/mol  (loss of hydrogen)

---

From C=C(CCC)/C(=C\Cl)SC
- CCCC1=C(SC)C(Cl)C1: activation energy 195 ± 3 kJ/mol; ΔE 3 ± 3 kJ/mol  (ring closure (ring of 4))
- C=S.CCCC(C)=C=CCl: activation energy 220 ± 3 kJ/mol; ΔE 163 ± 3 kJ/mol
- C=C1C[C@@H](C)[C@]1(CCl)SC: activation energy 245 ± 9 kJ/mol; ΔE 12 ± 3 kJ/mol
- CCCC1(CC)S/C1=C/Cl: activation energy 317 ± 9 kJ/mol; ΔE 3 ± 3 kJ/mol
- C=[S+][C-](CCl)C(=C)CCC: activation energy 334 ± 9 kJ/mol; ΔE 113 ± 3 kJ/mol  ([1,4] hydrogen shift)
- C=C1CCCC1(CCl)SC: activation energy 404 ± 3 kJ/mol; ΔE -71 ± 3 kJ/mol